Loss of water: 4 computed examples (gas phase, no zero-point energy; products apart; closed-shell steps only)

barrier, reaction energy in kcal/mol
C[C@@H]1C=C[C@](C)(O)C1 → C=C1C=CC(C)C1.O: 65.0 ± 0.3, +12.1 ± 0.3
CC[C@@H](CF)[C@H](O)[C@H](C)S → CC/C(=C\C(C)S)CF.O: 71.4 ± 0.7, +13.9 ± 0.7
CC(O)SC(C)(C)S → C=CSC(C)(C)S.O: 69.5 ± 0.6, +16.1 ± 0.6
CC(F)=C=C(O)S → CC(F)=C=C=S.O: 42.0 ± 0.5, +7.0 ± 0.5